Ring closure (ring of 5), calculated (electronic energies, gas phase; closed-shell steps only; from a machine-learned potential, ±0.7 kcal/mol)

(reaction energy; kcal/mol)
- C/C([O-])=C/C(=O)Cc1cccs1 → CC(=O)[C@@H]1C(=O)C[C-]2SC=C[C@H]21: +50.1
- CC(=S)CCON → CC1([S-])CCO[NH2+]1: +8.7
- CC1=C=CC[SiH2]C1N → CC1=[C-][C@@H]2C[SiH2][C@H]1[NH2+]2: +27.9
- C=C1CN1/C(C(=O)O)=C(/N)O → NC1(O)CC2=[N+](C2)/C1=C(\[O-])O: +35.9